[1,5] hydrogen shift: 15 computed examples (gas phase, electronic energies; closed-shell steps only; ±0.6 kcal/mol)

(barrier; kcal/mol)
C/N=C(O)/C(S)=C\N>>CN/C(O)=C(/S)C=N  9.8
C=C(CF)/C(Cl)=C\N>>C/C(CF)=C(/Cl)C=N  31.7
C=C=NC(=O)C(=O)F>>C#C/N=C(\O)C(=O)F  36.5
C=C/C(=C/C)C(N)=O>>C=CC(C=C)=C(N)O  36.9
C/C=C(Br)/C(F)=N\O>>CC/C(Br)=C(/F)N=O  37.1
CSC#C/C=N\CO>>CSC=C=C/N=C/O  38.4
C=C/C(=N\C)ON=N>>C=N/C(=C\C)ON=N  38.6
C=C(Cl)C(=C=N)CC>>CC/C(C#N)=C(/C)Cl  38.8
CC/C=C(/N)C=O>>C/C=C/C(N)=C\O  38.9
NCOC1=NN=CC1>>NCOC1C=CN=N1  45.8
C/C=C\C#CCl>>C=CC=C=CCl  47.3
O=CC1=C(OCC(=O)Br)C1>>O=C(Br)COC1=CC/1=C\O  56.0
C/C(=C\C#N)CO>>C=C(C=C=N)CO  66.9
CC1CC2=C(O1)C(=S)SC2>>CC1Cc2csc(S)c2O1  76.3
CC1=CC(Cl)CC1=O>>CC1=C(O)CC(Cl)=C1  96.2